Calculated start, saddle point and product (gas phase, electronic energies; ±0.7 kcal/mol)

C=CCC(C=N)(CN)SC=C → C=CC/C(=C/NCC=S)CN ([3,3] sigmatropic shift)

25
reactant, positions in Å
C 2.029 -3.022 0.288
C 1.945 -1.700 0.142
C 1.031 -1.020 -0.832
C -0.062 -0.135 -0.204
C -0.922 -0.950 0.725
N -2.192 -0.944 0.642
C -0.915 0.511 -1.292
N -0.179 1.487 -2.086
S 0.804 1.085 0.871
C -0.377 2.375 0.993
C -0.782 2.850 2.173
H 1.414 -3.692 -0.300
H 2.715 -3.466 0.994
H 2.578 -1.060 0.747
H 0.533 -1.773 -1.451
H 1.633 -0.387 -1.488
H -0.370 -1.518 1.476
H -2.592 -1.534 1.367
H -1.341 -0.312 -1.877
H -1.759 1.010 -0.821
H 0.551 1.043 -2.627
H -0.804 1.919 -2.752
H -0.670 2.831 0.057
H -1.417 3.723 2.222
H -0.476 2.386 3.100

25
transition state, 32 kcal/mol above the reactant
C 1.907 -3.093 0.323
C 1.836 -1.769 0.197
C 1.046 -1.067 -0.863
C -0.052 -0.162 -0.341
C -0.726 -0.515 0.833
N -1.773 0.201 1.289
C -0.833 0.590 -1.391
N -0.014 1.414 -2.269
S 1.070 1.466 0.801
C -0.320 2.357 0.982
C -1.286 1.852 1.878
H 1.372 -3.750 -0.351
H 2.505 -3.552 1.096
H 2.377 -1.135 0.891
H 0.599 -1.806 -1.538
H 1.730 -0.460 -1.461
H -0.293 -1.298 1.449
H -2.078 -0.202 2.170
H -1.411 -0.178 -1.927
H -1.563 1.228 -0.895
H 0.661 0.853 -2.771
H -0.599 1.850 -2.967
H -0.629 3.005 0.169
H -2.246 2.352 1.924
H -0.907 1.522 2.838

25
product, 9 kcal/mol relative to the reactant
C 1.264 -3.483 0.182
C 1.345 -2.183 -0.091
C 0.483 -1.478 -1.088
C -0.393 -0.383 -0.533
C -0.579 -0.221 0.780
N -1.364 0.849 1.315
C -1.049 0.510 -1.550
N -0.103 1.522 -2.039
S 1.802 3.161 1.789
C 0.434 2.498 1.244
C -0.545 1.763 2.113
H 0.536 -4.115 -0.313
H 1.920 -3.951 0.901
H 2.081 -1.574 0.425
H -0.149 -2.204 -1.608
H 1.127 -1.038 -1.858
H -0.085 -0.889 1.484
H -2.096 0.476 1.904
H -1.451 -0.121 -2.353
H -1.876 1.031 -1.078
H 0.674 1.083 -2.516
H -0.559 2.110 -2.725
H 0.163 2.567 0.191
H -1.209 2.504 2.567
H 0.003 1.271 2.926

Bond lengths, start to saddle to product (Å; atoms in order): C4-S9 1.84, 2.28, 4.77; N6-C11 4.33, 1.82, 1.46


OCC1=CCCC1 → C1CCC2(C1)CO2

17
reactant, positions in Å
C 0.595 -0.444 0.996
C -0.267 0.363 0.370
C -0.359 0.027 -1.098
C 0.278 -1.371 -1.169
C 1.205 -1.451 0.058
C -1.008 1.505 0.979
O -0.660 2.751 0.381
H 0.856 -0.367 2.043
H 0.199 0.761 -1.685
H -1.385 0.045 -1.467
H 0.793 -1.561 -2.107
H -0.507 -2.120 -1.063
H 2.231 -1.162 -0.192
H 1.254 -2.455 0.480
H -0.841 1.529 2.060
H -2.079 1.399 0.806
H 0.289 2.857 0.476

17
transition state, 72 kcal/mol above the reactant
C 1.156 -0.033 0.297
C 0.103 0.707 -0.283
C -1.102 -0.154 -0.506
C -0.553 -1.587 -0.390
C 0.720 -1.477 0.476
C 0.118 2.172 -0.119
O -0.162 1.978 1.250
H 2.189 0.260 0.154
H -1.849 0.079 0.252
H -1.544 0.060 -1.478
H -0.279 -1.944 -1.383
H -1.284 -2.280 0.019
H 1.484 -2.185 0.161
H 0.496 -1.688 1.523
H 1.085 2.638 -0.331
H -0.680 2.698 -0.646
H 0.737 0.786 1.216

17
product, 11 kcal/mol relative to the reactant
C 1.185 -0.024 0.455
C -0.018 0.826 0.078
C -1.149 -0.105 -0.337
C -0.487 -1.482 -0.439
C 0.602 -1.427 0.635
C 0.103 2.213 -0.356
O -0.369 1.899 0.960
H 1.903 -0.027 -0.368
H -1.888 -0.101 0.464
H -1.645 0.211 -1.252
H -0.023 -1.605 -1.419
H -1.190 -2.301 -0.298
H 1.346 -2.214 0.537
H 0.147 -1.516 1.623
H 1.084 2.675 -0.390
H -0.643 2.634 -1.019
H 1.679 0.374 1.338

Changing bonds at start, saddle and product (Å; atoms numbered as listed): O7-H17 0.96, 1.49, 2.58; C1-H17 3.36, 1.30, 1.09; C2-O7 2.42, 2.01, 1.43


CC(=O)NC1=CCCC1N → CC(=O)/N=C1\CCCC1N

22
reactant, positions in Å
C -1.599 0.055 0.371
C -0.328 0.042 -0.047
C 0.254 1.430 -0.170
C -0.735 2.260 0.660
C -2.054 1.472 0.608
N 0.502 -1.006 -0.423
C 0.153 -2.327 -0.482
C 1.274 -3.267 -0.850
O -0.973 -2.722 -0.250
N 1.662 1.449 0.216
H -2.223 -0.816 0.469
H 0.219 1.730 -1.223
H -0.371 2.282 1.689
H -0.824 3.288 0.310
H -2.686 1.818 -0.216
H -2.638 1.582 1.521
H 1.465 -0.744 -0.557
H 0.940 -3.897 -1.670
H 1.477 -3.911 0.003
H 2.189 -2.752 -1.135
H 2.098 2.318 -0.058
H 1.745 1.378 1.224

22
transition state, 77 kcal/mol above the reactant
C -1.479 -0.104 0.497
C -0.162 0.017 0.057
C 0.265 1.469 0.103
C -0.739 2.090 1.073
C -2.004 1.226 0.931
N 0.758 -0.875 -0.594
C 0.293 -2.157 -0.822
C 1.221 -2.986 -1.674
O -0.757 -2.617 -0.389
N 1.642 1.577 0.557
H -2.012 -1.039 0.535
H 0.113 1.869 -0.909
H -0.333 1.984 2.079
H -0.922 3.146 0.883
H -2.665 1.619 0.150
H -2.594 1.174 1.846
H 0.418 -0.649 0.851
H 0.643 -3.452 -2.470
H 1.639 -3.783 -1.061
H 2.027 -2.391 -2.091
H 2.227 1.009 -0.045
H 1.967 2.533 0.484

22
product, 8 kcal/mol relative to the reactant
C -1.245 -0.283 0.535
C 0.156 -0.006 0.038
C 0.410 1.484 0.049
C -0.662 2.002 1.007
C -1.866 1.108 0.691
N 1.053 -0.830 -0.317
C 0.781 -2.212 -0.273
C 0.756 -2.863 -1.627
O 0.641 -2.811 0.767
N 1.777 1.790 0.413
H -1.792 -0.956 -0.124
H 0.145 1.830 -0.963
H -0.318 1.840 2.029
H -0.867 3.063 0.878
H -2.324 1.422 -0.248
H -2.635 1.142 1.460
H -1.155 -0.785 1.500
H -0.066 -2.445 -2.209
H 0.627 -3.934 -1.518
H 1.676 -2.640 -2.162
H 2.386 1.072 0.038
H 2.070 2.675 0.024

Changing bonds at start, saddle and product (Å; atoms numbered as listed): N6-H17 1.01, 1.50, 2.86; C1-H17 3.30, 2.01, 1.09